[R]CSC(=O)CC ([1,3] hydrogen shift): calculated barriers for 5 substituents R (gas phase, electronic energies; closed-shell steps only; lowest routes found; from a machine-learned potential)

R = amino: CCC(=O)SCN → C/C=C(\O)SCN

barrier, reaction energy (kJ/mol)
H: 310 ± 2, 81 ± 2
amino: 306 ± 2, 82 ± 2
acetoxy: 314 ± 3, 81 ± 3
benzyl: 312 ± 4, 84 ± 4
fluoro: 314 ± 2, 70 ± 2